Lowest calculated barriers found (gas phase, electronic energies; reactants and products apart; closed-shell steps only)

{
 "reactant": "BO/C=C(\\OC)C(Br)OC",
 "reactions_kcal_mol": [
  {
   "product": "BOC/C(=C/Br)OC.C=O",
   "barrier": 59.1,
   "reaction_energy": 15.2,
   "error": 0.7,
   "type": "loss of formaldehyde"
  },
  {
   "product": "BOC/C(=[O+]\\[CH2-])C(Br)OC",
   "barrier": 68.3,
   "reaction_energy": 47.8,
   "error": 0.7,
   "type": "[1,4] hydrogen shift"
  }
 ]
}

{
 "reactant": "CSC(=O)C(=S)CO",
 "reactions_kcal_mol": [
  {
   "product": "CSC1(CO)SC1=O",
   "barrier": 39.0,
   "reaction_energy": 11.2,
   "error": 0.6
  },
  {
   "product": "CSC(=O)C1(S)CO1",
   "barrier": 52.2,
   "reaction_energy": 14.7,
   "error": 0.6
  },
  {
   "product": "CS.O=C1OCC1=S",
   "barrier": 57.3,
   "reaction_energy": 25.8,
   "error": 0.6,
   "type": "loss of methanethiol"
  },
  {
   "product": "C=O.CSC(O)=C=S",
   "barrier": 57.3,
   "reaction_energy": 49.6,
   "error": 0.6,
   "type": "loss of formaldehyde"
  }
 ]
}

{
 "reactant": "CS/C(C)=N/CO",
 "reactions_kcal_mol": [
  {
   "product": "C=O.CSC(C)=N",
   "barrier": 44.3,
   "reaction_energy": 16.0,
   "error": 0.5,
   "type": "loss of formaldehyde"
  },
  {
   "product": "C=NC(=C)SC.O",
   "barrier": 56.9,
   "reaction_energy": 21.6,
   "error": 0.5,
   "type": "loss of water"
  },
  {
   "product": "CC(=S)N(C)CO",
   "barrier": 62.4,
   "reaction_energy": -7.2,
   "error": 0.5,
   "type": "[1,3] shift of a group"
  }
 ]
}

{
 "reactant": "CC(F)(CN)CF",
 "reactions_kcal_mol": [
  {
   "product": "C=C(CN)CF.F",
   "barrier": 59.3,
   "reaction_energy": 18.2,
   "error": 0.5,
   "type": "loss of hydrogen fluoride"
  },
  {
   "product": "C/C(=C/F)CN.F",
   "barrier": 60.6,
   "reaction_energy": 16.4,
   "error": 0.5,
   "type": "loss of hydrogen fluoride"
  },
  {
   "product": "C/C(=C\\F)CN.F",
   "barrier": 61.1,
   "reaction_energy": 15.9,
   "error": 0.5,
   "type": "loss of hydrogen fluoride"
  },
  {
   "product": "C/C(=C\\N)CF.F",
   "barrier": 62.3,
   "reaction_energy": 10.9,
   "error": 0.5,
   "type": "loss of hydrogen fluoride"
  },
  {
   "product": "CCC(F)(F)CN",
   "barrier": 89.4,
   "reaction_energy": -9.5,
   "error": 0.5
  },
  {
   "product": "C=N.CC(F)CF",
   "barrier": 110.6,
   "reaction_energy": 25.9,
   "error": 0.5
  }
 ]
}

{
 "reactant": "CC(=O)C(C)=O.N=NC1(F)NS1",
 "reactions_kcal_mol": [
  {
   "product": "CC(=O)[C@@](C)(O)/N=N\\[C@@]1(F)NS1",
   "barrier": 35.8,
   "reaction_energy": -4.2,
   "error": 0.8,
   "type": "addition"
  }
 ]
}

{
 "reactant": "N#CCC(=S)CN",
 "reactions_kcal_mol": [
  {
   "product": "N#CCC1(S)CN1",
   "barrier": 42.9,
   "reaction_energy": 10.8,
   "error": 0.5
  },
  {
   "product": "N#CC/C(S)=C\\N",
   "barrier": 54.6,
   "reaction_energy": -3.8,
   "error": 0.5,
   "type": "[1,3] hydrogen shift"
  },
  {
   "product": "N#C/C=C(/S)CN",
   "barrier": 54.8,
   "reaction_energy": -3.0,
   "error": 0.5,
   "type": "[1,3] hydrogen shift"
  },
  {
   "product": "N=C1CC(=S)CN1",
   "barrier": 63.7,
   "reaction_energy": -7.7,
   "error": 0.5
  },
  {
   "product": "NCC(=S)C1C=N1",
   "barrier": 74.7,
   "reaction_energy": 37.9,
   "error": 2.1
  },
  {
   "product": "C=C=NC(=S)CN",
   "barrier": 75.2,
   "reaction_energy": 25.3,
   "error": 0.5,
   "type": "[1,3] shift of a group"
  },
  {
   "product": "NCc1ccns1",
   "barrier": 79.4,
   "reaction_energy": -14.2,
   "error": 0.5
  }
 ]
}

{
 "reactant": "CC1=NOC1Br.CCC(O)S",
 "reactions_kcal_mol": [
  {
   "product": "Br.CCC(O)S/N=C(/C)C=O",
   "barrier": 41.1,
   "reaction_energy": -43.8,
   "error": 2.2
  }
 ]
}

{
 "reactant": "CC1(C)O[OH+][BH2-]C1NCl",
 "reactions_kcal_mol": [
  {
   "product": "BO.CC(C)=O.[CH]NCl",
   "barrier": 9.1,
   "reaction_energy": -30.1,
   "error": 0.8
  }
 ]
}